Computed reactions, easiest found (gas phase, electronic energies; reactants and products apart; closed-shell steps only; machine-learned potential)

Start: C=C1CCNN1.OC/N=C\Br
- Br.C=C1CCNN1/C=N\CO: energy change -5.1 ± 0.8 kcal/mol; barrier 23.3 ± 0.8 kcal/mol
- OCN(CBr)CC1=NNCC1: energy change -28.9 ± 0.8 kcal/mol; barrier 34.1 ± 0.8 kcal/mol

* * *

Start: C1=NN2CC2C1.NC(O)C[SiH3]
- NC(O)C[SiH2]N1CCCC=N1: energy change -56.9 ± 0.8 kcal/mol; barrier 51.5 ± 2.1 kcal/mol

* * *

Start: CC/C(C)=C(\O)C(O)CO
- C=O.CCC(C)/C(O)=C/O: energy change 19.5 ± 0.4 kcal/mol; barrier 43.9 ± 0.4 kcal/mol
- CC[C@@H](C)C(=O)[C@H](O)CO: energy change -11.2 ± 0.4 kcal/mol; barrier 64.7 ± 0.4 kcal/mol
- CCC(C)=C=C(O)CO.O: energy change 25.9 ± 0.4 kcal/mol; barrier 87.1 ± 0.5 kcal/mol